Computed reactions and their energies (gas phase, no zero-point energy; reactants and products apart; closed-shell steps only)

C#CC(N)=C=S.O=c1oocc1[SiH3]
- NC1=C=C[C@@H]2OOC(=O)[C@]2([SiH3])C1=S: ΔE = -22 ± 1 kcal/mol
- NC1=C=C[C@@]2([SiH3])C(=O)OO[C@H]2C1=S: ΔE = -21 ± 1 kcal/mol
- C=C=C(N)C(=S)[SiH2]c1cooc1=O: ΔE = -47 ± 1 kcal/mol
- C#CC(=N)C(=S)C1(O)OOC=C1[SiH3]: ΔE = -4 ± 1 kcal/mol
- C#CC(=C=S)NC1(O)OOC=C1[SiH3]: ΔE = 3 ± 1 kcal/mol

CC(C)(CF)S[SiH3]
- CC1(C)CS1.F[SiH3]: ΔE = -10 ± 1 kcal/mol
- CCC(C)=S.F[SiH3]: ΔE = -9 ± 1 kcal/mol
- C=C(C)CF.[SiH3]S: ΔE = 22 ± 1 kcal/mol
- CC1(CF)C[SiH2]S1.[H][H]: ΔE = 20 ± 1 kcal/mol
- CC1(S[SiH3])CC1.F: ΔE = 19 ± 1 kcal/mol

CC#COCC#CCC
- C=C=C(CC)C(C)=C=O: ΔE = -43 ± 1 kcal/mol

O=C1C=CSCO1
- C=O.O=C=CC=S: ΔE = 43 ± 1 kcal/mol
- OC1=C=CSCO1: ΔE = 52 ± 1 kcal/mol
- O=C1OCC1C=S: ΔE = 16 ± 1 kcal/mol
- O=C=CCSC=O: ΔE = 15 ± 1 kcal/mol

C=C1CN1N(C)CC
- C=NCC.CC1=NC1: ΔE = -11 ± 1 kcal/mol
- C/C=N\C.CC1=NC1: ΔE = -11 ± 1 kcal/mol
- C/C=N/C.CC1=NC1: ΔE = -15 ± 1 kcal/mol
- C=C1[CH-]N1[NH+](C)CC: ΔE = 46 ± 1 kcal/mol

C[C@H](C(=O)C(S)S)[C@@H](C)N
- C/C=C(\O)C(S)S.C=CN: ΔE = 32 ± 1 kcal/mol
- C[C@H](C(=O)C=S)[C@@H](C)N.S: ΔE = 22 ± 1 kcal/mol
- C/C=C(/C)N.O=CC(S)S: ΔE = 25 ± 1 kcal/mol
- C/C=C(/C)C(=O)C(S)S.N: ΔE = 16 ± 1 kcal/mol
- C[C@H](C(O)=C(S)S)[C@@H](C)N: ΔE = 8 ± 1 kcal/mol
- C[C@@H]1C(=O)N[C@@H]1C.SCS: ΔE = 12 ± 1 kcal/mol

CN1OC=C1F
- C/N=C(\F)C=O: ΔE = -68 ± 1 kcal/mol
- C/N=C(/F)C=O: ΔE = -63 ± 1 kcal/mol
- CN1O[C]C1F: ΔE = 33 ± 1 kcal/mol
- C=NC(F)C=O: ΔE = -60 ± 1 kcal/mol

CC(=O)C1=C=CO1
- CC1=C2OC=C2O1: ΔE = 22 ± 2 kcal/mol

CC1(C)OC[C@@]2(F)C[C@@H]1CN2
- CC1(C)OCC2=NCC1C2.F: ΔE = 44 ± 1 kcal/mol
- CC1(C)OC=C2CC1CN2.F: ΔE = 51 ± 1 kcal/mol
- COC(C)(C)C1CN=C(F)C1: ΔE = 11 ± 1 kcal/mol
- CC1CN=C(F)COC1(C)C: ΔE = 10 ± 1 kcal/mol

CC(O)OP
- CC=O.OP: ΔE = 13 ± 1 kcal/mol
- C=COP.O: ΔE = 21 ± 1 kcal/mol
- C.O=COP: ΔE = 2 ± 1 kcal/mol

CC1(S)NNCOC1=S
- C[C@@]12NNCO[C@]1(S)S2: ΔE = 8 ± 1 kcal/mol
- CC1([S-])[NH2+]NCOC1=S: ΔE = 21 ± 1 kcal/mol
- C/C(=[NH+]/NCO)C(=S)[S-]: ΔE = 4 ± 1 kcal/mol
- CC1(S)[NH2+]N[CH-]OC1=S: ΔE = 67 ± 1 kcal/mol

CC12CN1CN2O
- C=NC/C(C)=N/O: ΔE = -31 ± 1 kcal/mol
- C=NC/C(C)=N\O: ΔE = -30 ± 1 kcal/mol
- CC1=NCN1CO: ΔE = -50 ± 1 kcal/mol
- CC1N2CON1C2: ΔE = -4 ± 1 kcal/mol